Easiest reactions found, calculated (gas phase, electronic energies; products apart, ions in contact; closed-shell steps only)

# C[C@@]1(N=O)C[C@@H]1N
→ C/C(CC=N)=N/O: activation energy 2.9 ± 0.5 kcal/mol; energy change -25.8 ± 0.5 kcal/mol
→ C/C(CC=N)=N\O: activation energy 42.1 ± 0.5 kcal/mol; energy change -24.6 ± 0.5 kcal/mol
→ C/C(=C/N)CN=O: activation energy 50.5 ± 0.5 kcal/mol; energy change -7.7 ± 0.5 kcal/mol
→ CC(C)(C=N)N=O: activation energy 81.5 ± 0.5 kcal/mol; energy change -7.9 ± 0.5 kcal/mol


# CO[C@@H](Br)[C@H](SC)[C@H](C)N
→ CO/C=C(/SC)C(C)[NH3+].[Br-]: activation energy 59.0 ± 0.7 kcal/mol; energy change 7.1 ± 0.8 kcal/mol
→ C=C[C@@H](SC)[C@H](Br)OC.N: activation energy 75.6 ± 0.7 kcal/mol; energy change 21.0 ± 0.7 kcal/mol
→ C.CO[C@@H](Br)[C@@H](C=N)SC: activation energy 88.2 ± 2.1 kcal/mol; energy change 17.5 ± 0.7 kcal/mol
→ CC=N.COC(Br)CSC: activation energy 97.5 ± 0.7 kcal/mol; energy change 20.2 ± 0.7 kcal/mol


# C=C(C)CC(=O)SC#CC
→ C=C(C)C=C=O.CC=C=S: activation energy 52.9 ± 0.7 kcal/mol; energy change 17.9 ± 0.7 kcal/mol


# O[C@@]1(F)[C@H](F)C[C@H]1Cl
→ F.O=C1[C@H](F)C[C@H]1Cl: activation energy 49.3 ± 0.6 kcal/mol; energy change 15.2 ± 0.6 kcal/mol
→ Cl.O=C(F)[C@@H]1C[C@H]1F: activation energy 58.4 ± 0.6 kcal/mol; energy change 3.7 ± 0.6 kcal/mol
→ F.OC1=C(Cl)CC1F: activation energy 67.2 ± 0.6 kcal/mol; energy change 20.6 ± 0.6 kcal/mol
→ F.O[C@@]1(F)C=C[C@H]1Cl: activation energy 70.2 ± 0.6 kcal/mol; energy change 17.6 ± 0.6 kcal/mol
→ Cl.O[C@]1(F)C=C[C@H]1F: activation energy 74.7 ± 0.6 kcal/mol; energy change 25.4 ± 0.6 kcal/mol
→ O=C(F)C(F)CCCl: activation energy 77.0 ± 0.6 kcal/mol; energy change -17.2 ± 0.6 kcal/mol
→ O=C(F)C(Cl)CCF: activation energy 79.7 ± 0.6 kcal/mol; energy change -15.5 ± 0.6 kcal/mol


# CP(C)[C@@H]1NC(=O)[C@@H]1CC(=O)O
→ CP(C)/C=C\CC(=O)O.N=C=O: activation energy 49.9 ± 0.8 kcal/mol; energy change 9.2 ± 0.8 kcal/mol
→ CP(C)C=N.O=C=CCC(=O)O: activation energy 64.5 ± 0.8 kcal/mol; energy change 37.2 ± 0.8 kcal/mol
→ CP(C)[C@H]1[C@@H](CC(=O)O)N1C=O: activation energy 96.0 ± 2.2 kcal/mol; energy change 17.7 ± 0.8 kcal/mol


# C=C[SiH](C)N=C=S
→ C/[SiH]=C/CSC#N: activation energy 57.3 ± 0.5 kcal/mol; energy change 56.8 ± 0.5 kcal/mol
→ C/C=[Si](/C)N=C=S: activation energy 78.4 ± 0.5 kcal/mol; energy change 21.5 ± 0.5 kcal/mol
→ C=C[Si-](C)NC#[S+]: activation energy 84.7 ± 0.5 kcal/mol; energy change 68.2 ± 0.5 kcal/mol
→ C[SiH]1C=CC(S)=N1: activation energy 85.9 ± 0.5 kcal/mol; energy change 12.8 ± 0.5 kcal/mol
→ C[Si]1=NC(=S)CC1: activation energy 86.2 ± 0.5 kcal/mol; energy change 30.4 ± 0.5 kcal/mol
→ C[SiH]1C=CC(=S)N1: activation energy 96.2 ± 0.6 kcal/mol; energy change -3.3 ± 0.5 kcal/mol


# O=C(O)C1CNC1=O
→ NCC=C=O.O=C=O: activation energy 36.6 ± 0.6 kcal/mol; energy change 10.5 ± 0.6 kcal/mol
→ C=[NH+]C(=O)/C=C(\[O-])O: activation energy 50.1 ± 0.6 kcal/mol; energy change 16.5 ± 0.6 kcal/mol
→ O=C=NCC=C(O)O: activation energy 53.3 ± 0.6 kcal/mol; energy change 15.5 ± 0.6 kcal/mol
→ O=C(O)C1CN=C1O: activation energy 65.3 ± 0.6 kcal/mol; energy change 16.9 ± 0.6 kcal/mol
→ O=C1NCC1=C(O)O: activation energy 70.2 ± 0.6 kcal/mol; energy change 19.1 ± 0.6 kcal/mol
→ O.O=C=C1CNC1=O: activation energy 72.5 ± 0.6 kcal/mol; energy change 38.9 ± 0.6 kcal/mol
→ O=C1CCN1.O=C=O: activation energy 75.5 ± 0.6 kcal/mol; energy change -5.7 ± 0.6 kcal/mol


# C[C@@H]1NC(=O)[C@H]1F
→ CC=N.O=C=CF: activation energy 60.6 ± 0.5 kcal/mol; energy change 48.8 ± 0.5 kcal/mol
→ C[C@H]1[C@H](F)N1C=O: activation energy 94.9 ± 2.1 kcal/mol; energy change 17.3 ± 0.5 kcal/mol